Isomers, calculated energies in kcal/mol (gas phase, no zero-point energy; best shapes found; ±0.6 kcal/mol)

| isomer | energy |
|---|---|
| CNC1=C(C=S)CC=C1 | 0.0 |
| CNC1C=CC=C1C=S | 18.9 |
| CNC1C=CCC1=C=S | 27.2 |
| CN1[C@H]2C(=C=S)CC[C@H]21 | 36.2 |
| C/[NH+]=C/C=C\CC#C[S-] | 62.9 |

---

| isomer | energy |
|---|---|
| C=C1C[BH2-][NH2+]CC1 | 0.0 |
| BCC1(C)CCN1 | 36.1 |
| [BH2-]=CC1(C)CC[NH2+]1 | 61.2 |

---

| isomer | energy |
|---|---|
| C=CC1=C(C)N=C2CN21 | 0.0 |
| C=C[C@]12C[C@H]1N=C1CN12 | 31.8 |
| C=CC1C(C)=NC2=CN21 | 43.1 |

---

| isomer | energy |
|---|---|
| C#CC(=O)NNC=C | 0.0 |
| C#CC1=NNCCO1 | 0.7 |
| C#C/C=N/NCC=O | 10.8 |
| C=C=C1N=NCCO1 | 13.0 |
| C#CC1=[NH+][N-]CCO1 | 22.6 |
| C#CC1=N[NH2+]C[CH-]O1 | 66.7 |

---

| isomer | energy |
|---|---|
| C=C(C#CN)CC#N | 0.0 |
| C=C=CC(=N)N=C=C | 18.5 |
| C=C1CC#CC(N)=N1 | 26.8 |
| C=C=C=C(N)N=C=C | 32.1 |
| C=C=C=C([NH-])[NH+]=C=C | 78.5 |